Easiest reactions found, calculated (gas phase, no zero-point energy; reactants and products apart; closed-shell steps only)

product, barrier, reaction energy (kcal/mol)

Start: C=CC1NN1.N/N=C/Cl
C[C@H](C1NN1)[C@H](Cl)N=N	23 ± 1	-25 ± 1
C=CC1NN1/C=N/N.Cl	30 ± 1	-7 ± 1
N=NC(Cl)CCC1NN1	31 ± 1	-25 ± 1
C[C@H](C1NN1)[C@@H](Cl)N=N	33 ± 1	-26 ± 1

---

Start: ClC1=CCNN1.FC1(Cl)NOO1
Cl.O=C(F)NOC1CNN=C1Cl	7 ± 1	-101 ± 1
Cl.Clc1cc[nH]n1.O=C(F)NO	13 ± 1	-114 ± 1

---

Start: COCc1ccc(-c2ccc(N)cc2)s1
C=C1CC=C(c2ccc(N)cc2)S1.C=O	58 ± 1	28 ± 1
COCc1ccc(C2=CCC(=N)C=C2)s1	81 ± 1	28 ± 1

---

Start: NSN1CC=C[SiH2]O1
NSN1CC=C[SiH]1O	46 ± 2	-69 ± 1
NS/N=C/C=C\[SiH2]O	46 ± 1	-35 ± 1
C1[SiH2]ON2CC1NS2	61 ± 1	-3 ± 1
NSNC1C=C[SiH2]O1	69 ± 1	-38 ± 1

---

Start: CCB(CO)SC
CCB(O)CSC	43 ± 1	-28 ± 1
CC.CSB1CO1	55 ± 1	10 ± 1
C=O.CCBSC	91 ± 1	24 ± 1
CCB(C=O)SC.[H][H]	94 ± 1	29 ± 1

---

Start: C=CC1=C(O)N(N=O)O1
C=CC(=O)/C(O)=N/N=O	7 ± 1	-62 ± 1
C=CC(=O)/C(O)=N\N=O	20 ± 2	-63 ± 1

---

Start: CCCC1=NCC1
C=NC(=C)CCC	37 ± 1	-1 ± 1
C=C.CCCC#N	54 ± 2	-1 ± 1
CC/C=C1\CCN1	76 ± 1	5 ± 1

---

Start: C=C[C@H](O)[C@@](N)(C[SiH2]C)OC
C=C[C@@H]1O[Si@H](C)C[C@@]1(N)OC.[H][H]	43 ± 1	-11 ± 1
C=CC(O)C(=N)C[SiH2]C.CO	57 ± 1	14 ± 1
C/C=C\O.CO/C(N)=C\[SiH2]C	66 ± 1	17 ± 1
C=C=CC(N)(C[SiH2]C)OC.O	85 ± 1	29 ± 1
C=CC(O)C(=N)OC.C[SiH2]C	93 ± 1	9 ± 1

---

Start: FC(Cl)PCl
Cl.F/C=P\Cl	56 ± 1	15 ± 1
Cl.F/C=P/Cl	56 ± 1	16 ± 1
Cl/C=P\Cl.F	57 ± 1	6 ± 1
Cl/C=P/Cl.F	58 ± 1	7 ± 1
F[PH](Cl)=CCl	59 ± 1	4 ± 1
FCP(Cl)Cl	60 ± 1	-21 ± 1
Cl.FC(=P)Cl	72 ± 1	34 ± 1
FC(P)(Cl)Cl	72 ± 1	20 ± 1

---

Start: O=C(Cl)OC1=NCC(Cl)OC1
O=C(Cl)N1CC(Cl)OCC1=O	23 ± 1	-13 ± 1
Cl.O=C(Cl)OC1=NC=COC1	44 ± 1	19 ± 1
ClC1CN=C=CO1.O=C(O)Cl	69 ± 1	62 ± 1
O=CC/N=C(\CCl)OC(=O)Cl	76 ± 1	10 ± 1

---

Start: CC(=O)Oc1cccs1
CC(=O)C1C=CSC1=O	52 ± 1	5 ± 1
C=C=O.O=C1CC=CS1	61 ± 1	32 ± 1
C=C=O.Oc1cccs1	68 ± 1	36 ± 1
C=C(O)Oc1cccs1	77 ± 1	28 ± 1
C=C=CC(=S)OC(C)=O	102 ± 1	39 ± 1
CC(=O)OC=C=CC=S	107 ± 1	45 ± 1

---

Start: C1=C2CCNN2N1.C1NC2CN1O2
C1=NN2NCCC12.C1NC2CN1O2	37 ± 1	-19 ± 1